Easiest reactions found, calculated (gas phase, no zero-point energy; products apart; machine-learned potential, ±0.7 kcal/mol)

Reactant: O=C(O)NC(=S)NC1CO1
Product: O=C(O)/N=C(/S)NC1CO1
Reaction energy: 14.6 kcal/mol
Barrier: 35.6 kcal/mol

Reactant: O=C(O)NC(=S)NC1CO1
Product: O=C(O)N/C(S)=N\C1CO1
Reaction energy: 14.8 kcal/mol
Barrier: 43.2 kcal/mol

Reactant: O=C(O)NC(=S)NC1CO1
Product: N=C(O)O.S=C=NC1CO1
Reaction energy: 38.9 kcal/mol
Barrier: 44.5 kcal/mol

Reactant: O=C(O)NC(=S)NC1CO1
Product: O=C(O)NC(=S)/N=C\CO
Reaction energy: -1.9 kcal/mol
Barrier: 59.9 kcal/mol

Reactant: O=C(O)NC(=S)NC1CO1
Product: O.O=C=NC(=S)NC1CO1
Reaction energy: 27.8 kcal/mol
Barrier: 63.5 kcal/mol

Reactant: Nc1ccc(NC(=S)NC=O)cc1
Product: N=CO.Nc1ccc(N=C=S)cc1
Reaction energy: 27.8 kcal/mol
Barrier: 37.6 kcal/mol

Reactant: Nc1ccc(NC(=S)NC=O)cc1
Product: Nc1ccc(/N=C(/S)NC=O)cc1
Reaction energy: 15.9 kcal/mol
Barrier: 43.0 kcal/mol

Reactant: Nc1ccc(NC(=S)NC=O)cc1
Product: Nc1ccc(/N=C([S-])\[NH+]=C/O)cc1
Reaction energy: 43.9 kcal/mol
Barrier: 47.9 kcal/mol

Reactant: Nc1ccc(NC(=S)NC=O)cc1
Product: N=C1C=CC(NC(=S)NC=O)=CC1
Reaction energy: 27.1 kcal/mol
Barrier: 81.3 kcal/mol